Easiest reactions found, calculated (gas phase, electronic energies; products apart; closed-shell steps only; from a machine-learned potential)

C=C(F)CNN

| product | reaction energy (kcal/mol) | barrier (kcal/mol) |
|---|---|---|
| C=C(C)F.N=N | +13.8 ± 0.4 | 51.9 ± 0.6 |
| C=C(F)C=N.N | -13.5 ± 0.4 | 62.8 ± 0.4 |
| CC1(F)CN1N | +6.3 ± 0.4 | 67.5 ± 0.5 |
| CC1(F)CNN1 | -1.5 ± 0.4 | 70.3 ± 0.4 |
| C=C=CNN.F | +24.1 ± 0.4 | 77.9 ± 0.4 |
| C#CCNN.F | +27.2 ± 0.4 | 79.1 ± 0.4 |

* * *

C=C(O)C/C(C)=N/S

| product | reaction energy (kcal/mol) | barrier (kcal/mol) |
|---|---|---|
| C=C(C)NS.C=C=O | +26.3 ± 0.6 | 35.1 ± 0.6 |
| CC1=[N+]([S-])C(C)(O)C1 | +1.5 ± 0.6 | 50.4 ± 0.6 |
| C=C(O)C/C(C)=[NH+]/[S-] | +4.6 ± 0.6 | 50.9 ± 0.6 |
| CC(=O)C/C(C)=N/S | -10.6 ± 0.6 | 59.1 ± 0.6 |
| CC1CC(=O)CN1S | -11.3 ± 0.6 | 67.2 ± 2.1 |

* * *

CC1=C(O)C/C1=N/S

| product | reaction energy (kcal/mol) | barrier (kcal/mol) |
|---|---|---|
| C=C(O)C(C)=C=NS | +7.6 ± 0.6 | 38.3 ± 0.6 |
| CC(=C=O)/C(C)=N\S | -8.2 ± 0.6 | 73.1 ± 0.6 |
| CC1=C(O)C=C1NS | +43.3 ± 0.6 | 81.2 ± 0.6 |
| CC1=C(NS)CC1=O | -8.8 ± 0.6 | 83.4 ± 0.7 |